Isomers, calculated energies in kJ/mol (electronic energies, gas phase; best shapes found; ±2 kJ/mol)

| isomer | energy |
|---|---|
| CC1C(=N)CCN1C | 0 |
| CC1=C(N)CCN1C | 12 |
| CCN(C)C(C)=C=N | 126 |
| CN1C[C@@H]2[C@@H](N)[C@@]21C | 179 |
| C=C1[C-](N)CC[NH+]1C | 249 |

| isomer | energy |
|---|---|
| C=C(C)/C=C/SC | 0 |
| C=CC/C=C/SC | 25 |
| CS/C=C/C1CC1 | 49 |
| CCC=C=CSC | 64 |

| isomer | energy |
|---|---|
| CP(C)/C=C/C=C/N | 0 |
| CP(C)/C=C/CC=N | 21 |
| CP1CC1/C=C/CN | 50 |
| CP(C)[C@@H]1C=C[C@H]1N | 73 |

| isomer | energy |
|---|---|
| [NH2+]=C1CCS[BH-](Br)C1 | 0 |
| CCC(N)(Br)CB=S | 9 |
| NC1(Br)CBSCC1 | 13 |
| BCC(N)(Br)CC=S | 244 |

| isomer | energy |
|---|---|
| C#CC/C(=C/C=C)CCl | 0 |
| C#CC/C(=C\Cl)C1CC1 | 40 |
| C#C[C@@H]1[C@@H](Cl)[C@@H]1C1CC1 | 72 |

| isomer | energy |
|---|---|
| C=C/C=C(\CCC)C(F)F | 0 |
| C/C=C\C(=C/CC)C(F)F | 10 |
| C/C=C\C(=C\CC)C(F)F | 15 |
| C=CC/C(=C\CC)C(F)F | 20 |
| CC/C=C(/C(F)F)C1CC1 | 44 |